Calculated reactions, lowest barriers found (electronic energies, gas phase; products apart; machine-learned potential, ±0.02 eV)

Reactant: C#CO/C=N\C=C
Product: [C]1OC=N[C@H]2C[C@@H]12
Barrier: 0.96 eV
Reaction energy: 0.07 eV

Reactant: C#CO/C=N\C=C
Product: C=C/N=C\C=C=O
Barrier: 1.64 eV
Reaction energy: -1.89 eV

Reactant: C#CO/C=N\C=C
Product: C#COC1CC=N1
Barrier: 2.09 eV
Reaction energy: 0.27 eV

Reactant: C#CO/C=N\C=C
Product: O=C=CCC1C=N1
Barrier: 2.65 eV
Reaction energy: -0.82 eV

Reactant: N=C1COCC(Br)O1
Product: Br.N=C1COC=CO1
Barrier: 1.99 eV
Reaction energy: 0.77 eV

Reactant: N=C1COCC(Br)O1
Product: N=C(Br)COCC=O
Barrier: 2.11 eV
Reaction energy: 0.44 eV

Reactant: N=C1COCC(Br)O1
Product: N#CCOCC(O)Br
Barrier: 2.47 eV
Reaction energy: 0.06 eV

Reactant: N=C1COCC(Br)O1
Product: NC(=O)CO/C=C/Br
Barrier: 3.01 eV
Reaction energy: -0.34 eV

Reactant: N=C1COCC(Br)O1
Product: NC1(Br)COC=CO1
Barrier: 3.10 eV
Reaction energy: 0.06 eV

Reactant: N=C1COCC(Br)O1
Product: N=C=COCC(O)Br
Barrier: 3.14 eV
Reaction energy: 1.34 eV

Reactant: N=C1COCC(Br)O1
Product: NC(=O)CO/C=C\Br
Barrier: 3.16 eV
Reaction energy: -0.35 eV

Reactant: N=C1COCC(Br)O1
Product: N=C(O)CO/C=C/Br
Barrier: 3.55 eV
Reaction energy: 0.19 eV

Reactant: N=C1COCC(Br)O1
Product: O=C1COCC(Br)N1
Barrier: 3.70 eV
Reaction energy: -0.93 eV

Reactant: N=C1COCC(Br)O1
Product: COCC(Br)OC#N
Barrier: 4.63 eV
Reaction energy: 1.02 eV